Isomers by computed energy, kcal/mol (electronic energies, gas phase; best shapes found; ±0.5 kcal/mol)

CC(=N)C(C)=C=S < C=C(N)C(C)=C=S < CC1=C(C)C(=S)N1 < CC(=N)C1CC1=S < C/C(N)=C1/CC1=S
0.0, 5.8, 8.8, 18.9, 21.7

N=C1NSC(Cl)(N=O)O1 < O=NC1(Cl)O[CH-][NH+]=NS1 < O=N[C@]1(Cl)O[C@H]2NN2S1
0.0, 40.0, 44.8